Computed reactant, transition state and product (gas phase, no zero-point energy; machine-learned potential, ±3 kJ/mol)

Br/C=N\C#CC1=CCNCO1 → C=CC(=O)C#C/N=C\Br.C=N (retro-[4+2] cycloaddition)

Start (Å)
Br 2.81 2.00 -3.28
C 1.83 3.44 -2.56
N 0.96 3.35 -1.64
C 0.64 2.19 -1.06
C 0.27 1.21 -0.46
C -0.13 0.01 0.20
C -1.12 -0.03 1.11
C -1.57 -1.32 1.71
N -0.97 -2.47 1.04
C 0.40 -2.20 0.72
O 0.58 -1.09 -0.18
H 2.07 4.40 -3.00
H -1.60 0.90 1.38
H -2.66 -1.41 1.64
H -1.32 -1.36 2.78
H -1.48 -2.68 0.19
H 0.85 -3.05 0.21
H 0.93 -1.98 1.64

Saddle point (Å), 158 kJ/mol above the start
Br 2.80 2.19 -3.30
C 1.76 3.57 -2.53
N 0.96 3.44 -1.56
C 0.74 2.27 -0.94
C 0.47 1.29 -0.29
C 0.18 0.15 0.57
C -1.16 0.02 1.04
C -1.45 -1.04 1.88
N -1.20 -2.54 0.74
C 0.03 -2.89 0.61
O 1.07 -0.67 0.85
H 1.92 4.53 -2.99
H -1.94 0.63 0.61
H -2.46 -1.19 2.23
H -0.67 -1.38 2.55
H -1.67 -2.36 -0.14
H 0.49 -3.07 -0.36
H 0.62 -3.04 1.50

Product (Å), 93 kJ/mol from the start
Br 1.35 1.97 -3.66
C 1.32 3.53 -2.60
N 1.03 3.57 -1.37
C 0.71 2.50 -0.66
C 0.41 1.59 0.09
C 0.03 0.47 0.94
C -1.42 0.25 1.08
C -1.88 -0.82 1.75
N -0.30 -3.55 0.51
C 0.87 -3.05 0.58
O 0.88 -0.22 1.46
H 1.58 4.43 -3.14
H -2.08 0.96 0.62
H -2.94 -0.99 1.84
H -1.20 -1.53 2.19
H -0.64 -3.53 -0.45
H 1.41 -2.65 -0.28
H 1.36 -2.99 1.54

Changing bonds at start, saddle and product (Å; atoms numbered as listed): C8-N9 1.46, 1.90, 3.40; C10-O11 1.44, 2.46, 2.96


CC1NSN(N)C=C1Br → CC(N[S-])/C(Br)=C\N=[NH2+] (ring opening)

Start (Å)
C -1.14 -0.30 -2.17
C -0.08 -0.57 -1.12
N 0.83 0.59 -1.10
S 1.79 0.77 0.23
N 0.55 0.90 1.47
N 1.10 0.99 2.77
C -0.38 -0.15 1.38
C -0.67 -0.81 0.25
Br -1.92 -2.23 0.36
H -1.75 0.56 -1.89
H -0.66 -0.11 -3.13
H -1.80 -1.16 -2.28
H 0.51 -1.44 -1.40
H 0.33 1.45 -1.32
H 1.48 1.92 2.87
H 1.86 0.32 2.89
H -0.87 -0.37 2.31

Saddle point (Å), 107 kJ/mol above the start
C -0.97 -0.10 -2.02
C 0.12 -0.69 -1.15
N 1.26 0.23 -1.13
S 2.62 -0.04 -0.28
N 0.22 0.96 1.37
N 0.08 1.61 2.55
C -0.33 -0.26 1.36
C -0.40 -1.02 0.23
Br -1.16 -2.74 0.38
H -1.34 0.83 -1.59
H -0.59 0.09 -3.02
H -1.81 -0.79 -2.09
H 0.48 -1.62 -1.59
H 1.00 1.20 -1.24
H 0.77 2.34 2.65
H -0.02 1.03 3.37
H -0.74 -0.67 2.28

Product (Å), 97 kJ/mol from the start
C -0.50 -0.30 -2.02
C 0.40 -0.84 -0.90
N 1.54 0.03 -0.68
S 2.94 -0.13 -1.50
N -0.18 1.13 1.26
N -0.58 1.95 2.26
C -0.67 -0.11 1.33
C -0.40 -1.04 0.36
Br -1.23 -2.72 0.52
H -0.90 0.67 -1.73
H 0.09 -0.19 -2.93
H -1.33 -0.98 -2.21
H 0.81 -1.80 -1.21
H 1.36 0.86 -0.13
H 0.03 2.74 2.37
H -0.84 1.50 3.13
H -1.31 -0.40 2.17

Changing bonds at start, saddle and product (Å; atoms numbered as listed): S4-N5 1.76, 3.08, 4.35


O=C(O)/C=C(/Br)C(=O)[O-] → O=C(O)C1(Br)C=C([O-])O1

Start (Å)
O 2.67 -0.71 -0.77
C 1.45 -0.64 -0.69
O 0.59 -1.19 -1.44
C -1.70 0.26 0.05
O -2.71 0.77 0.50
C -0.40 0.55 0.74
C 0.86 0.20 0.46
Br 2.18 0.87 1.67
H -0.57 1.18 1.61
O -1.71 -0.52 -1.00
H -0.72 -0.84 -1.21

Saddle point (Å), 234 kJ/mol above the start
O 2.37 -0.15 -1.01
C 1.22 -0.45 -0.81
O 0.48 -1.09 -1.71
C -1.59 0.36 0.26
O -2.75 0.70 0.10
C -0.38 1.04 0.62
C 0.50 -0.03 0.47
Br 1.82 -0.33 1.99
H -0.21 1.98 1.14
O -1.14 -0.92 0.13
H -0.40 -1.21 -1.26

Product (Å), 143 kJ/mol from the start
O 2.26 0.16 -1.02
C 1.20 -0.36 -0.82
O 0.63 -1.21 -1.69
C -1.59 0.52 0.46
O -2.79 0.63 0.43
C -0.36 1.17 0.53
C 0.31 -0.10 0.39
Br 1.43 -0.81 1.98
H -0.04 2.19 0.61
O -0.90 -0.84 0.34
H -0.23 -1.44 -1.28

Changing bonds at start, saddle and product (Å; atoms numbered as listed): O10-H11 1.06, 1.60, 1.85; O3-H11 1.38, 0.99, 0.98; C7-O10 3.04, 1.89, 1.42